Computed activation energies (electronic energies, gas phase; relative to separate molecules)

NNC(O)CF.OC(O)C(P)=S
- NN(S[C@H](P)C(O)O)[C@H](O)CF: barrier 39.4 ± 0.8 kcal/mol  (addition)
- NNC(CF)OP.OC(O)C=S: barrier 66.9 ± 0.8 kcal/mol

C[C@H]1[C@@H]2[C@H](F)N[C@@]21C
- CC1=NC=CC1C.F: barrier 37.7 ± 2.1 kcal/mol  (loss of hydrogen fluoride)
- CC(=N)C(C)/C=C/F: barrier 43.9 ± 0.6 kcal/mol
- C[C@H]1[C@@H]2C=N[C@]12C.F: barrier 44.7 ± 0.6 kcal/mol  (loss of hydrogen fluoride)
- C=C1N[C@@H](F)[C@H]1CC: barrier 85.9 ± 0.6 kcal/mol